Easiest computed reactions found for SC1C=CCC1, by partner (gas phase, no zero-point energy; reactants and products apart; closed-shell steps only; from a machine-learned potential, ±0.03 eV)

| partner | products | barrier (eV) | reaction energy (eV) |
|---|---|---|---|
| formonitrile oxide | S[C@@H]1CC[C@H]2ON=C[C@@H]12 | 0.50 | -2.06 |
| 1,3-butadiene | S[C@@H]1CC[C@@H]2CC=CC[C@@H]21 | 1.05 | -1.76 |
| hydrogen bromide | S[C@@H]1CCC[C@H]1Br | 1.21 | -0.88 |
| pyridine | S[C@@H]1CC[C@@H]2[C@H]1[C@H]1C=C[C@@H]2N=C1 | 1.29 | -0.25 |
| isoprene | CC1=CC[C@@H]2CC[C@H](S)[C@@H]2C1 | 1.29 | -1.78 |
| methyl hydroperoxide | CO.O=[SH]C1C=CCC1 | 1.41 | -1.62 |
| methyl vinyl ether | CO[C@@H](C)[C@@H]1C=C(S)CC1 | 1.69 | -1.07 |
| N,N-dimethylvinylamine | CN(C)CCC1C=C(S)CC1 | 1.77 | -0.91 |
| water | O[C@@H]1CC[C@@H](S)C1 | 2.42 | -0.43 |
| methylenetrimethylphosphorane | C=P(C)(C)C[C@@H]1CC[C@@H](S)C1 | 3.79 | -0.85 |